Isomers by computed energy, kcal/mol (gas phase, electronic energies; best shapes found; machine-learned potential)

S=C1S[C@@H]2CO[C@H]1N2 < S[C@]12S[C@@H]3CO[C@H]1N32 < S[C@@]12[C]N[C@@H](CO1)S2
0.0, 34.6 ± 0.6, 45.1 ± 0.6

C/C=C/N(C)C(C)=O < CC1C=NC(C)(C)O1 < C=C([O-])/[N+](C)=C\CC
0.0, 2.3 ± 0.6, 40.0 ± 0.6

O/N=C1/OP=CC1=S < O=NC1=C([S-])CP=[O+]1 < O=NC12OP1CC2=S < [C]1CP2OC2=NOS1
0.0, 42.7 ± 2.1, 47.4 ± 0.6, 72.9 ± 0.6

CN(Cc1ccc(C(F)(F)F)cc1)[N+](=O)[O-] < CO/[N+]([O-])=N/Cc1ccc(C(F)(F)F)cc1 < C=C1C=CC(C(F)(F)F)=CC1O/[N+]([O-])=N/C
0.0, 13.1 ± 1.1, 41.7 ± 1.1

C[C@@H]1SC[C@@H](O)P1C < CSC(C)P(C)C=O < CC=P(C)(C=O)SC
0.0, 10.6 ± 0.6, 33.0 ± 0.6

C/N=C(\Cl)C(=O)/C(=C\N)NC < C/N=C(/Cl)C(=O)/C(=C\N)NC < CN/C(=C/N)C1=C(Cl)N(C)O1
0.0, 4.4 ± 0.8, 65.7 ± 0.8

CC1(Br)C=CC/C1=N/O < C/C=C\C1CC(Br)=NO1 < CC1=C[C@@H]2C[C@@]1(Br)NO2 < C[C@@H]1C=CC[C@@]1(Br)N=O < CC1C=CC/C1=[N+](\[O-])Br
0.0, 13.1 ± 0.6, 15.8 ± 0.6, 18.6 ± 0.6, 26.2 ± 0.6

CC(C)(C)C[S-] < [CH2-]SC(C)(C)C < CC(C)(C)[CH-]S < CSC[C-](C)C
0.0, 40.2 ± 0.4, 41.2 ± 0.4, 55.3 ± 0.4

C[C@H]1COC=NC[C@H]1Cl < CC1=COCNCC1Cl < C=NC[C@@H](Cl)[C@@H](C)C=O < C=NCC(Cl)/C(C)=C\O
0.0, 4.8 ± 0.6, 9.0 ± 0.6, 16.6 ± 0.6

C1C[C@@H]2CN[C@H](C1)N2 < NCC1CCCC=N1 < N=CCCC/C=C/N < [C-]#[N+]C(CN)CCC < CC/C=C\N=C\CN < C=CNC(C=C)CN
0.0, 4.0 ± 0.6, 18.2 ± 0.6, 20.3 ± 0.6, 21.0 ± 0.6, 28.3 ± 0.6